Lowest calculated barriers found (electronic energies, gas phase; products apart; closed-shell steps only; machine-learned potential)

O=CN1CC12CNC2
→ O/C=N\CC1=CNC1: Ea = 37.9 ± 0.6 kcal/mol   energy change -3.4 ± 0.6 kcal/mol
→ C1=NCC2(CNC2)O1: Ea = 39.1 ± 0.6 kcal/mol   energy change -20.8 ± 0.6 kcal/mol  ([1,3] shift of a group)
→ O/C=N\C=C1CNC1: Ea = 48.4 ± 0.6 kcal/mol   energy change -6.9 ± 0.6 kcal/mol
→ O=C=NCC1CNC1: Ea = 55.0 ± 0.6 kcal/mol   energy change -29.6 ± 0.6 kcal/mol
→ CC1(N=C=O)CNC1: Ea = 55.5 ± 2.1 kcal/mol   energy change -34.1 ± 0.6 kcal/mol
→ O=CNCC1=CNC1: Ea = 56.8 ± 0.6 kcal/mol   energy change -17.6 ± 0.6 kcal/mol
→ O=C/N=C1\CCNC1: Ea = 56.9 ± 2.1 kcal/mol   energy change -37.3 ± 0.6 kcal/mol
→ O=CCNCC1=NC1: Ea = 79.5 ± 0.6 kcal/mol   energy change 5.9 ± 0.6 kcal/mol
C=C=C1COC(N)C1
→ C=C=C1C=COC1.N: Ea = 66.9 ± 0.6 kcal/mol   energy change 16.0 ± 0.6 kcal/mol  (loss of ammonia)
→ C=CC(=C)CC(N)=O: Ea = 67.2 ± 0.6 kcal/mol   energy change -34.1 ± 0.6 kcal/mol
→ C=C=C(/C=C/N)CO: Ea = 67.8 ± 0.6 kcal/mol   energy change 9.7 ± 0.6 kcal/mol
→ C#CC(=C)CC(N)O: Ea = 83.0 ± 0.6 kcal/mol   energy change 9.1 ± 0.6 kcal/mol
→ C=C=C(C)COC=N: Ea = 97.1 ± 0.6 kcal/mol   energy change 5.2 ± 0.6 kcal/mol
C[C@@H]1NC[C@H]1S
→ CC1NC[CH-][SH+]1: Ea = 57.3 ± 2.0 kcal/mol   energy change 37.2 ± 0.4 kcal/mol  ([1,2] shift of a group)
→ CCNCC=S: Ea = 67.5 ± 0.4 kcal/mol   energy change -0.1 ± 0.4 kcal/mol
→ C[C@@H](S)[C@@H]1CN1: Ea = 67.8 ± 0.6 kcal/mol   energy change 3.0 ± 0.4 kcal/mol
→ CNC(C)C=S: Ea = 69.2 ± 0.5 kcal/mol   energy change -1.6 ± 0.4 kcal/mol
→ CC1C=CN1.S: Ea = 80.5 ± 2.1 kcal/mol   energy change 25.3 ± 0.4 kcal/mol  (loss of hydrogen sulfide)
→ SC1CCNC1: Ea = 114.4 ± 0.6 kcal/mol   energy change -15.1 ± 0.4 kcal/mol